Calculated reactions, lowest barriers found (gas phase, electronic energies; relative to separate molecules; products apart, ions in contact; closed-shell steps only)

# C#CN(NC)C(=C)O

| product | barrier (kcal/mol) | reaction energy (kcal/mol) |
|---|---|---|
| CN[N+]1=C(O)CC=[C-]1 | 34.1 ± 0.6 | 0.6 ± 0.6 |
| C=C=NC(=C)O.C=N | 34.7 ± 0.6 | -15.3 ± 0.6 |
| C#C/N=C(/C)O.C=N | 41.7 ± 0.6 | -20.2 ± 0.6 |
| C=C=NNC.C=C=O | 41.8 ± 0.6 | 0.5 ± 0.6 |
| C#CNNC.C=C=O | 68.2 ± 0.6 | 17.8 ± 0.6 |

# C=CCS/C(=N\F)ON

| product | barrier (kcal/mol) | reaction energy (kcal/mol) |
|---|---|---|
| C=CCN(F)C(=S)ON | 35.0 ± 0.6 | 0.0 ± 0.6 |
| F/N=C1/ONCCCS1 | 65.7 ± 0.6 | -15.4 ± 0.6 |
| C=C=C.NOC(=S)NF | 68.4 ± 0.7 | 32.3 ± 0.7 |

# OCC/C=C\Br

| product | barrier (kcal/mol) | reaction energy (kcal/mol) |
|---|---|---|
| C=CCBr.C=O | 47.8 ± 0.4 | 19.1 ± 0.4 |
| C=C/C=C\Br.O | 66.4 ± 0.4 | 8.5 ± 0.4 |
| BrCC1CCO1 | 72.5 ± 0.4 | 7.1 ± 0.4 |
| BrC1CCCO1 | 72.8 ± 0.4 | -14.9 ± 0.4 |
| O[C@@H]1C[C@H]1CBr | 73.3 ± 0.5 | 4.6 ± 0.4 |
| C/C=C\Br.C=O | 91.5 ± 0.4 | 18.2 ± 0.4 |

# O=C1CC(F)CCO1

| product | barrier (kcal/mol) | reaction energy (kcal/mol) |
|---|---|---|
| F.O=C1C=CCCO1 | 55.5 ± 0.6 | 11.2 ± 0.6 |
| F.O=C1CC=CCO1 | 62.1 ± 0.6 | 14.6 ± 0.6 |
| C=CC(F)CC(=O)O | 72.8 ± 0.6 | 6.5 ± 0.6 |
| O=C=CC(F)CCO | 74.4 ± 0.6 | 30.1 ± 0.6 |
| O=CCC(F)CC=O | 76.2 ± 0.6 | 20.9 ± 0.6 |
| O=C1OCCC1CF | 91.5 ± 0.6 | 0.4 ± 0.6 |

# N#C/N=C1/OC1F

| product | barrier (kcal/mol) | reaction energy (kcal/mol) |
|---|---|---|
| O=C1N=C=NC1F | 27.3 ± 0.5 | 18.7 ± 0.5 |

# N#C/C=C\Br

| product | barrier (kcal/mol) | reaction energy (kcal/mol) |
|---|---|---|
| [C-]#[N+]/C=C\Br | 59.7 ± 0.3 | 22.8 ± 0.3 |
| N=C=C=CBr | 105.0 ± 0.4 | 36.8 ± 0.3 |

# CC(C)N(C)C(C)C(C)(C)O

| product | barrier (kcal/mol) | reaction energy (kcal/mol) |
|---|---|---|
| CC(C)=O.CCN(C)C(C)C | 84.8 ± 0.8 | 8.6 ± 0.8 |

# C=C1C=C(C)N1.O[C@@]1(Cl)C[C@H]1Cl

| product | barrier (kcal/mol) | reaction energy (kcal/mol) |
|---|---|---|
| CC1=C[C@@]2(CC[C@@](O)(Cl)[C@@H]2Cl)N1 | 59.4 ± 2.2 | -56.0 ± 0.8 |

# [SiH3]/C=C\Br

| product | barrier (kcal/mol) | reaction energy (kcal/mol) |
|---|---|---|
| C#C.[SiH3]Br | 55.7 ± 0.3 | 11.2 ± 0.3 |
| Br.C#C[SiH3] | 75.4 ± 2.0 | 24.6 ± 0.4 |
| [SiH2]=CCBr | 75.5 ± 0.3 | 17.1 ± 0.3 |
| C=C([SiH3])Br | 79.1 ± 0.3 | -0.9 ± 0.3 |

# CC1=C(S)C(C)(O)C1=O

| product | barrier (kcal/mol) | reaction energy (kcal/mol) |
|---|---|---|
| CC(=C=O)/C(S)=C(/C)O | 37.2 ± 0.6 | 5.3 ± 0.7 |
| CC1=C(O)C(C)(O)C1=S | 59.0 ± 0.7 | 4.7 ± 0.6 |
| C=C1C(=O)C(C)=C1S.O | 73.2 ± 0.6 | 16.2 ± 0.6 |
| C[C@@H]1C(=O)[C@@]2(C)O[C@@]12S | 74.0 ± 0.7 | 21.2 ± 0.6 |

# C#C[C@@]1(O)N=C[C@@H]1SN=C

| product | barrier (kcal/mol) | reaction energy (kcal/mol) |
|---|---|---|
| C#C/C(O)=N\C=C/SN=C | 27.1 ± 0.8 | -20.8 ± 0.7 |
| C#C/C(O)=N/C=C/SN=C | 30.8 ± 0.7 | -14.7 ± 0.7 |
| C#CC(=O)C(C=N)SN=C | 53.6 ± 0.7 | -15.3 ± 0.7 |
| C#C.C=NSC1C=NC1=O | 80.7 ± 0.7 | 10.5 ± 0.7 |

# C=[O+]CCC(=O)O

| product | barrier (kcal/mol) | reaction energy (kcal/mol) |
|---|---|---|
| C1COC1.O=C=[OH+] | 68.5 ± 0.3 | 60.9 ± 0.3 |
| C1CO1.[OH+]=C1CO1 | 84.6 ± 0.4 | 63.0 ± 0.3 |